Calculated reactions (electronic energies, gas phase; relative to separate molecules; closed-shell steps only; from a machine-learned potential, ±0.8 kcal/mol)

Start: C=C(O)O/C(=N\N)SB(O)O

| product | barrier (kcal/mol) |
|---|---|
| C=C=O.NNC(=O)SB(O)O | 41.7 |
| C=C=O.N/N=C(\O)SB(O)O | 48.5 |
| CC(=O)O/C(=N\N)SB(O)O | 58.5 |
| C#CO/C(=N\N)SB(O)O.O | 92.2 |

Start: NC1(Cl)COC1.[N-]1OC2[S+]3OC123

| product | barrier (kcal/mol) |
|---|---|
| ClC1(N[C@@]23NO[C@@H]2SO3)COC1 | 19.6 |

Start: CCCC1=C(Br)N(C#CS)C1

| product | barrier (kcal/mol) |
|---|---|
| C=C.C=C1CN(C#CS)C1Br | 62.1 |